Calculated reactions (electronic energies, gas phase; from a machine-learned potential)

From N#CC#CC(=O)Br

| product | barrier (kcal/mol) | kind |
|---|---|---|
| N#CC1=C(Br)C1=O | 34.8 ± 0.5 |  |

---

From CCNOC(=O)N(C)O

| product | barrier (kcal/mol) | kind |
|---|---|---|
| CC=N.CN(O)C(=O)O | 39.8 ± 0.6 |  |
| C=NC(=O)ONCC.O | 67.8 ± 0.6 | loss of water |
| CCNO.CN1OC1=O | 68.3 ± 0.6 |  |

---

From C#CCC(O)(CCl)CN=O

| product | barrier (kcal/mol) | kind |
|---|---|---|
| C#CCC(=O)CCl.C=NO | 33.2 ± 0.7 |  |
| C#CC1[NH+]([O-])CC1(O)CCl | 40.7 ± 0.7 |  |
| C=C=C.O=NCC(=O)CCl | 47.8 ± 0.7 |  |
| C=C=C.O=NC/C(O)=C/Cl | 64.3 ± 0.7 |  |
| C#C/C=C(/CCl)CN=O.O | 68.7 ± 0.7 | loss of water |

---

From CC/C(S)=C(/C)ON

| product | barrier (kcal/mol) | kind |
|---|---|---|
| C/C=C(\S)C(C)=O.N | 24.2 ± 2.1 | loss of ammonia |
| CC[C@H]1S[C@@]1(C)ON | 42.5 ± 0.6 |  |
| C=C(ON)C(=S)CC.[H][H] | 55.8 ± 0.6 | loss of hydrogen |
| CC[C@H](S)[C@@]1(C)NO1 | 76.8 ± 0.6 |  |